Computed reactant, transition state and product (gas phase, no zero-point energy; ±0.4 kcal/mol)

OC=C=C1CN1 → NCC#CC=O

11
reactant, positions in Å
O 0.010 -2.846 -1.006
C -0.728 -1.726 -0.735
C -0.279 -0.627 -0.180
C 0.163 0.474 0.332
C 0.651 1.838 0.233
N 0.394 1.158 1.545
H 0.911 -2.685 -0.714
H -1.759 -1.853 -1.032
H -0.044 2.597 -0.099
H 1.696 2.032 0.041
H -0.472 1.467 1.973

11
transition state, 37.2 kcal/mol above the reactant
O 0.038 -1.969 0.025
C -0.958 -1.518 -0.640
C -0.923 -0.205 -1.136
C -0.224 0.647 -0.475
C 0.805 1.449 0.084
N 0.690 0.260 0.976
H 0.524 -1.025 0.464
H -1.782 -2.204 -0.808
H 0.521 2.388 0.548
H 1.746 1.515 -0.451
H 0.106 0.492 1.771

11
product, -27.8 kcal/mol relative to the reactant
O -1.029 -3.183 -0.767
C -1.308 -2.060 -1.120
C -0.617 -0.879 -0.657
C -0.073 0.143 -0.304
C 0.631 1.335 0.188
N 1.268 1.188 1.490
H 1.908 0.406 1.472
H -2.126 -1.873 -1.830
H -0.071 2.167 0.236
H 1.389 1.613 -0.543
H 0.571 0.972 2.192

Bond lengths, start to saddle to product (Å; atoms in order): O1–H7 0.96, 1.15, 5.15; C4–N6 1.41, 1.76, 2.47; N6–H7 4.49, 1.39, 1.01